Computed reactions, easiest found (gas phase, no zero-point energy; relative to separate molecules; products apart, ions in contact; closed-shell steps only)

CCO.ClCC1CCC1

| product | reaction energy (kcal/mol) | barrier (kcal/mol) | kind |
|---|---|---|---|
| CCOCC1CCC1.Cl | 2.6 ± 0.6 | 55.3 ± 0.7 |  |
| CC(O)Cl.CC1CCC1 | -5.3 ± 0.6 | 68.0 ± 0.7 |  |

CCl.O=COO

| product | reaction energy (kcal/mol) | barrier (kcal/mol) | kind |
|---|---|---|---|
| COOC=O.Cl | 3.7 ± 0.4 | 65.5 ± 0.4 |  |
| OOC(O)CCl | -4.2 ± 0.4 | 81.1 ± 0.4 | addition |

O=C(O)CCCl.O=CO

| product | reaction energy (kcal/mol) | barrier (kcal/mol) | kind |
|---|---|---|---|
| O=C(CCCl)OC(O)O | 0.0 ± 0.6 | 13.4 ± 0.6 | addition |
| O=COC(O)(O)CCCl | 2.1 ± 0.6 | 15.6 ± 0.6 | addition |
| O/C(=C/CCl)OC(O)O | 27.1 ± 0.6 | 45.2 ± 0.6 | addition |

CBC.Cc1ccc(CCl)cc1

| product | reaction energy (kcal/mol) | barrier (kcal/mol) | kind |
|---|---|---|---|
| CB(C)Cl.Cc1ccc(C)cc1 | -40.2 ± 0.8 | 37.4 ± 0.9 |  |
| CB(C)C1C=C(C)CC=C1CCl | -3.3 ± 0.8 | 39.9 ± 0.9 | addition |
| CB(C)[C@@]1(C)C=C[C@H](CCl)C=C1 | 3.7 ± 0.9 | 42.9 ± 0.9 | addition |

FC(F)(F)CCl.OO

| product | reaction energy (kcal/mol) | barrier (kcal/mol) | kind |
|---|---|---|---|
| Cl.OOCC(F)(F)F | 0.9 ± 0.6 | 65.1 ± 0.6 |  |
| F.OOC(F)(F)CCl | -3.0 ± 0.6 | 72.4 ± 0.6 |  |

C#C/C=C(/[O-])O

| product | reaction energy (kcal/mol) | barrier (kcal/mol) | kind |
|---|---|---|---|
| C=C=CC(=O)[O-] | -10.2 ± 0.2 | 29.7 ± 0.3 | [1,5] hydrogen shift |
| [CH-]=C(O)C=C=O | 43.3 ± 0.2 | 59.1 ± 0.2 | [1,3] shift of a group |
| O.[C-]#CC=C=O | 40.1 ± 0.2 | 62.7 ± 0.2 | loss of water |